Computed barriers and reaction energies (gas phase, electronic energies; relative to the pair in contact; products in contact; machine-learned potential, ±0.04 eV)

C=[N+]([O-])[O-:2].Clc1ccc(C[SH:1])cc1 → C=[N+]([O-])[OH:2].Clc1ccc(C[S-:1])cc1 (hydrogen transfer between molecules): broken S1-H3; formed H3-O2; barrier 0.18 eV; reaction energy 0.16 eV

C=[N+]([O-])[O-:3].Clc1ccc([CH2:1][SH:2])cc1 → C=[N+]([O-])[O:3][CH2:1]c1ccc(Cl)cc1.[SH-:2] (substitution at carbon): broken C1-S2; formed C1-O3; barrier 1.57 eV; reaction energy 0.66 eV